Retro-[2+2] cycloaddition: 10 computed examples (gas phase, no zero-point energy; products apart; closed-shell steps only; from a machine-learned potential)

(reaction energy; kJ/mol)
CC(C)=CC1C=NC1>>C#N.C=CC=C(C)C  -20 ± 2
CCCC1(N)OCS1>>C=S.CCCC(N)=O  -14 ± 2
CC[SiH2][C@]1(C)CC[C@H]1S>>C=C.CC[SiH2]/C(C)=C/S  80 ± 3
O/C=C(\Cl)C1CCO1>>C=C.O=C/C(Cl)=C/O  17 ± 2
F[C@]1([C@H]2OCS2)NO1>>C=O.FC1(C=S)NO1  51 ± 2
O/C=C(\Cl)C1CCO1>>C=C/C(Cl)=C/O.C=O  35 ± 2
CCNC1ONS1>>CCNC=S.N=O  -7 ± 9
COC1(F)NCC1=O>>C=C=O.COC(=N)F  14 ± 2
CC1=C(N)OC1>>C=O.CC#CN  113 ± 2
CO[C@]1(Cl)O[C@H](F)S1>>COC(=O)Cl.FC=S  -24 ± 2